Isomers by computed energy, kcal/mol (electronic energies, gas phase; best shapes found)

| isomer | energy |
|---|---|
| C=C1CS/C1=C\C | 0.0 |
| C=C1CS/C1=C/C | 1.7 ± 0.5 |
| CC=C=C1CSC1 | 17.8 ± 0.5 |

---

| isomer | energy |
|---|---|
| C=C1OBCC1(C)C | 0.0 |
| CC1(C)CBCC1=O | 21.8 ± 0.6 |
| C#CC(C)(C)CBO | 23.1 ± 0.6 |
| CC1=[O+][BH-]=CC1(C)C | 35.9 ± 0.6 |
| C[C-]1O[B+]CC1(C)C | 73.5 ± 2.1 |

---

| isomer | energy |
|---|---|
| CNB1CC(C)N1 | 0.0 |
| CNBCC(C)=N | 13.9 ± 0.5 |
| C=NBCC(C)N | 32.9 ± 0.5 |
| CC1CBN(C)N1 | 33.4 ± 0.5 |

---

| isomer | energy |
|---|---|
| C[C@@H]1C[C@H](C(=O)Cl)B1O | 0.0 |
| C[C@@H]1C[C@@H](C(=O)Cl)B1O | 0.7 ± 0.6 |
| CCC/C(B=O)=C(/O)Cl | 2.1 ± 0.6 |
| C=CC/C(BO)=C(/O)Cl | 17.6 ± 0.6 |
| CC1C/C(=C(/O)Cl)B1O | 18.3 ± 0.6 |

---

| isomer | energy |
|---|---|
| CNC(=N)CC(C)(Cl)CN | 0.0 |
| C/N=C(/N)CC(C)(Cl)CN | 3.2 ± 0.7 |
| C/N=C(/N)CC(CN)CCl | 10.0 ± 0.7 |

---

| isomer | energy |
|---|---|
| C=C1CCOCB1C | 0.0 |
| CB/C=C1\CCOC1 | 6.1 ± 0.6 |
| CBCC1=CCOC1 | 9.7 ± 0.6 |
| CB1CC12CCOC2 | 22.4 ± 0.6 |